Loss of acetylene: 9 computed examples (gas phase, no zero-point energy; products apart; closed-shell steps only)

reaction energy, barrier in kcal/mol
- C=CC(C=O)OCCN → C#C.NCCO/C=C/O: +46.8 ± 0.6, 71.0 ± 0.6
- C#CC(C)(C)C=O → C#C.C=C(C)C=O: +23.0 ± 0.3, 104.7 ± 0.3
- C=CC(=C=S)N(C)C → C#C.CN(C)C#CS: +54.2 ± 0.6, 72.2 ± 0.6
- C#CC(N)(Cl)C=C → C#C.C=C=C(N)Cl: +38.5 ± 0.5, 71.0 ± 0.5
- C=CC/C(ONC)=C(/C)Cl → C#C.C=C(ONC)C(C)Cl: +38.9 ± 0.7, 71.1 ± 0.7
- C=CC(C#CC)CO → C#C.CC=C=CCO: +41.6 ± 0.4, 72.5 ± 0.3
- C=CCC(=N)CO → C#C.C=C(N)CO: +43.1 ± 0.5, 76.0 ± 0.5
- C=CC/C=C\F → C#C.C=CCF: +40.0 ± 0.4, 74.3 ± 0.5
- C#C[Si](C)(N)CC → C#C.CC[Si](C)=N: +61.9 ± 0.5, 78.0 ± 0.5